Isomers, calculated energies in kcal/mol (gas phase, no zero-point energy; best shapes found; machine-learned potential)

isomer,energy
N#CC(O)Cc1ccc(N)cc1,0.0
N#CC(O)CC1C=CC(=N)C=C1,28.8 ± 0.8
N#CC(O)CC1=CCC(=N)C=C1,29.9 ± 0.8

isomer,energy
N=C1CC(=O)CC1(O)C(F)(F)F,0.0
CC(=O)CC(O)(C#N)C(F)(F)F,4.6 ± 0.8
CC(=O)CC(O)(F)C(F)(F)C#N,12.0 ± 0.8

isomer,energy
C/C=C/C(=O)CNC(C)=O,0.0
CC1=NCC(=O)CC(C)O1,11.6 ± 0.7
C/C=C/C(O)=C\NC(C)=O,11.9 ± 0.7
C/C=C/C(=O)C/N=C(\C)O,15.4 ± 0.7
CC=C=C(O)CNC(C)=O,26.4 ± 0.7
CC/C=C([O-])\C=[NH+]\C(C)=O,33.9 ± 2.1

isomer,energy
CC1=C(C)C(=O)CC(C)C1,0.0
CC(=C=O)/C(C)=C\C(C)C,30.7 ± 0.4
C[C@@H]1CC(O)=C2C[C@]2(C)C1,43.8 ± 0.4